Calculated reactions, lowest barriers found (gas phase, no zero-point energy; products apart; closed-shell steps only)

**BC(P)(/N=C/CBCF)OCl**
1. FCBC/C=N/C([BH2-]P)=[O+]/Cl; barrier 51 ± 3 kJ/mol; energy change +4 ± 3 kJ/mol  ([1,2] shift of a group)
2. BC1(/N=C/CBCF)O[PH2]1Cl; barrier 143 ± 3 kJ/mol; energy change -162 ± 3 kJ/mol

---

**CS(=O)(=O)[C@H]1C[C@@H]1/C=C/Cl**
1. C=C(/C=C\CCl)S(C)(=O)=O; barrier 256 ± 9 kJ/mol; energy change -20 ± 3 kJ/mol
2. C=S(=O)(O)C1CC1/C=C/Cl; barrier 274 ± 3 kJ/mol; energy change +197 ± 3 kJ/mol  ([1,3] hydrogen shift)
3. CS(=O)(O)=C1CC1/C=C/Cl; barrier 285 ± 3 kJ/mol; energy change +230 ± 3 kJ/mol  ([1,3] hydrogen shift)
4. CS(=O)(O)=CCC=C=CCl; barrier 376 ± 3 kJ/mol; energy change +226 ± 3 kJ/mol

---

**CC(C)N(C)C(=O)CF**
1. C/N=C(/O)CF.C=CC; barrier 259 ± 3 kJ/mol; energy change +141 ± 3 kJ/mol  (loss of propene)
2. CC(C)N(C)/C(O)=C\F; barrier 266 ± 3 kJ/mol; energy change +118 ± 3 kJ/mol  ([1,3] hydrogen shift)
3. C/N=C(\O)CF.C=CC; barrier 278 ± 3 kJ/mol; energy change +134 ± 3 kJ/mol  (loss of propene)
4. CO/C(CF)=N/C(C)C; barrier 313 ± 3 kJ/mol; energy change +68 ± 3 kJ/mol  ([1,3] shift of a group)
5. C=CC.CNC(=O)CF; barrier 328 ± 3 kJ/mol; energy change +66 ± 3 kJ/mol  (loss of propene)
6. CN=C(C)C.O=CCF; barrier 332 ± 3 kJ/mol; energy change +140 ± 3 kJ/mol
7. CC1CCC(=O)N1C.F; barrier 356 ± 3 kJ/mol; energy change -60 ± 3 kJ/mol  (loss of hydrogen fluoride)
8. CCCN(C)C(=O)CF; barrier 422 ± 3 kJ/mol; energy change +5 ± 3 kJ/mol